Computed reactions, easiest found (gas phase, no zero-point energy; products apart; machine-learned potential)

product, barrier, reaction energy (kcal/mol)

# C[C@@]1(Cl)CO[C@@H]1N
CC(Cl)(C=N)CO	42.6 ± 0.5	-9.2 ± 0.5
C/C(Cl)=C/N.C=O	43.5 ± 0.5	13.3 ± 0.5  (retro-[2+2] cycloaddition)
C=C(C)Cl.NC=O	53.3 ± 0.6	-6.8 ± 0.5  (retro-[2+2] cycloaddition)
C=C1COC1N.Cl	57.8 ± 0.5	23.4 ± 0.5  (loss of hydrogen chloride)
CC1=COC1N.Cl	60.0 ± 0.5	22.9 ± 0.5  (loss of hydrogen chloride)
C[C@@H]1CO[C@]1(N)Cl	61.1 ± 0.5	-1.4 ± 0.5

---

# C#CCC(S)CBr
C=C=C.S=CCBr	44.9 ± 0.5	26.3 ± 0.5
C=C=C.S/C=C/Br	63.9 ± 0.5	28.4 ± 0.5
C=C1CC(CBr)S1	65.6 ± 2.1	-17.0 ± 0.5
C#CCCC(S)Br	74.5 ± 0.6	2.6 ± 0.5
C#CCC=S.CBr	89.7 ± 0.5	26.9 ± 0.5  (loss of bromomethane)